Computed activation energies (gas phase, electronic energies; machine-learned potential)

From NC(CO)C1=CNC1

| product | barrier (kJ/mol) |
|---|---|
| C=C(C=N)C(N)CO | 131 ± 2 |
| C=O.NC=C1CNC1 | 203 ± 2 |
| N.OC/C=C1/C=NC1 | 280 ± 2 |
| NC1COC12CNC2 | 307 ± 2 |
| C=C(N)C1=CNC1.O | 310 ± 2 |
| C=O.NCC1=CNC1 | 403 ± 2 |

From C/C=C/OC(C)OC(N)=S

| product | barrier (kJ/mol) |
|---|---|
| C=CO/C=C/C.NC(=O)S | 166 ± 3 |
| C/C=C/OC(C)SC(N)=O | 168 ± 3 |
| C/C=C/OC(C)OC(=N)S | 197 ± 3 |
| C[C@@H]1OC(=S)[C@H](C)[C@H](N)O1 | 208 ± 3 |
| C=COC(N)=S.CCC=O | 225 ± 3 |
| C/C=C/OC(C)O.N=C=S | 231 ± 3 |
| C/C=C/SC(N)=O.CC=O | 248 ± 3 |
| C[C@@H]1OC[C@H](C)SC(=N)O1 | 271 ± 3 |

From COC(NCCl)C(=S)Br

| product | barrier (kJ/mol) |
|---|---|
| C=NC(OC)C(=S)Br.Cl | 126 ± 3 |
| CO.S=C(Br)/C=N/CCl | 237 ± 3 |
| CO/C(NCCl)=C(/S)Br | 278 ± 3 |

From C#CO/N=C(\Cl)OPC

| product | barrier (kJ/mol) |
|---|---|
| CPO/C(Cl)=N/C=C=O | 97 ± 9 |